Calculated reaction path (gas phase, no zero-point energy; ±3 kJ/mol)

CC/C([SiH3])=C/C(C)CO → C/C=C/C([SiH3])CC.C=O (loss of formaldehyde)

Start (Å)
C 1.97 -1.57 1.49
C 0.57 -1.19 1.94
C -0.23 -0.31 1.00
Si -2.00 -0.06 1.53
C 0.33 0.22 -0.11
C -0.34 1.06 -1.16
C 0.49 2.29 -1.49
C -0.54 0.20 -2.41
O -1.39 -0.91 -2.18
H 1.94 -2.10 0.53
H 2.44 -2.23 2.22
H 2.60 -0.70 1.37
H 0.62 -0.69 2.91
H -0.01 -2.10 2.13
H -2.02 0.07 3.00
H -2.80 -1.25 1.17
H -2.64 1.14 0.95
H 1.37 -0.00 -0.33
H -1.33 1.37 -0.82
H 0.04 2.86 -2.29
H 0.60 2.94 -0.62
H 1.50 2.00 -1.81
H -1.02 0.79 -3.19
H 0.44 -0.12 -2.78
H -1.04 -1.38 -1.42

Saddle point (Å), 186 kJ/mol above the start
C 1.70 -1.95 0.95
C 0.41 -1.47 1.60
C -0.37 -0.44 0.78
Si -2.07 -0.11 1.49
C 0.36 0.62 0.16
C -0.20 1.44 -0.81
C 0.62 2.51 -1.48
C -0.42 0.06 -2.15
O -0.98 -0.99 -1.67
H 1.51 -2.29 -0.07
H 2.13 -2.78 1.51
H 2.46 -1.17 0.91
H 0.63 -1.06 2.59
H -0.24 -2.33 1.76
H -1.94 0.09 2.96
H -2.94 -1.28 1.26
H -2.69 1.09 0.91
H 1.45 0.58 0.19
H -1.26 1.65 -0.72
H 0.28 2.69 -2.50
H 0.55 3.46 -0.94
H 1.67 2.23 -1.52
H -1.05 0.73 -2.75
H 0.61 -0.01 -2.51
H -0.72 -0.94 -0.31

Product (Å), 72 kJ/mol from the start
C 1.26 -2.08 0.23
C 0.28 -1.59 1.28
C -0.64 -0.47 0.78
Si -1.88 0.02 2.11
C 0.12 0.76 0.38
C -0.23 1.61 -0.59
C 0.51 2.86 -0.93
C 0.24 -0.51 -2.84
O -0.63 -1.32 -2.66
H 0.73 -2.44 -0.66
H 1.88 -2.89 0.61
H 1.93 -1.27 -0.08
H 0.82 -1.24 2.16
H -0.34 -2.43 1.62
H -1.16 0.63 3.25
H -2.62 -1.17 2.60
H -2.85 1.00 1.57
H 1.01 0.98 0.96
H -1.14 1.40 -1.16
H 0.83 2.86 -1.97
H -0.11 3.74 -0.79
H 1.40 2.97 -0.30
H 0.07 0.42 -3.41
H 1.26 -0.65 -2.43
H -1.22 -0.83 -0.08

Bond lengths, start to saddle to product (Å; atoms in order): C6–C8 1.53, 1.94, 3.13; O9–H25 0.96, 1.38, 2.69; C3–H25 2.77, 1.25, 1.10